Easiest computed reactions found for O=CBr, by partner (gas phase, no zero-point energy; reactants and products apart; ±0.5 kcal/mol)

| partner | products | barrier (kcal/mol) | reaction energy (kcal/mol) |
|---|---|---|---|
| pyrrole | O=C[C@@H]1NC=C[C@@H]1Br | 25 | 2 |
| cyclopentadiene | Br[C@@H]1O[C@H]2C=C[C@@H]1C2 | 19 | -8 |
| boron trifluoride | FB(F)OC(F)Br | 28 | 4 |
| silane | C=O.[SiH3]Br | 35 | -23 |
| vinyl alcohol | O=CCC(O)Br | 15 | -22 |